Loss of hydrogen sulfide: 12 computed examples (gas phase, electronic energies; products apart; closed-shell steps only; ±0.6 kcal/mol)

(barrier, reaction energy; kcal/mol)
C[C@@H](O)O[C@H](N)S | CC(O)OC=N.S | 30.6 | +4.6
C=C/C(O)=C/CS | C=CC(=O)C=C.S | 33.5 | +14.7
C=CCC(C)(S)N(C)C | C=CCC(=C)N(C)C.S | 33.6 | +17.0
O=C1CC=CC(S)O1 | O=c1cccco1.S | 43.2 | +7.4
BCC[S+]([BH2-]C(O)S)CN | BCC[S+]([BH2-]C=O)CN.S | 48.9 | +10.8
CC1=NOC[C@@](N)(S)[C@@H]1O | CC1=NOCC(=N)C1O.S | 49.9 | +17.8
C[C@@H]1C=C[C@@](C)(S)C1 | C=C1C=CC(C)C1.S | 55.3 | +18.6
C[SiH](C)CC(F)S | C[SiH](C)/C=C/F.S | 65.4 | +19.9
C=CCC(S)C/N=C/C | C=C/C=C/C/N=C/C.S | 69.5 | +18.1
CC(O)(C[SiH3])CCS | C=CC(C)(O)C[SiH3].S | 73.8 | +20.8
SCCCCN(S)CS | C=CCCN(S)CS.S | 77.0 | +25.4
CO[C@@H]1NC[C@]1(C)N(C)S | C=NC(OC)/C(C)=N/C.S | 77.7 | -0.7